Calculated reactions (electronic energies, gas phase; relative to separate molecules)

CCCCSC#CC(C)(Cl)Br
* C=CCC.CC(Cl)(Br)C=C=S, Ea = 161 ± 3 kJ/mol
* Br.C=C(Cl)C#CSCCCC, Ea = 177 ± 9 kJ/mol
* CCCCC(=C=S)C(C)(Cl)Br, Ea = 244 ± 3 kJ/mol
* CCC/C=[S+]\[C-]=C\C(C)(Cl)Br, Ea = 282 ± 3 kJ/mol
* CCCCS[C]/C(C)=C(\Cl)Br, Ea = 330 ± 3 kJ/mol


C=C([SiH3])C(N)SC
* C/C([SiH3])=C/N.C=S, Ea = 154 ± 2 kJ/mol
* C=C([SiH3])C=N.CS, Ea = 210 ± 2 kJ/mol
* CS[C@H]1N[C@@]1(C)[SiH3], Ea = 323 ± 2 kJ/mol
* C=CC(N)SC[SiH3], Ea = 385 ± 2 kJ/mol
* C=C[SiH3].CSC=N, Ea = 442 ± 2 kJ/mol


OC1=C(P)CN1O
* C=C(P)/C(O)=N/O, Ea = 76 ± 2 kJ/mol
* O.O=C1N2CC12P, Ea = 124 ± 2 kJ/mol
* OC1=NCC1(O)P, Ea = 205 ± 9 kJ/mol
* O=C=C(P)CNO, Ea = 240 ± 2 kJ/mol
* O=NC/C(P)=C/O, Ea = 266 ± 9 kJ/mol
* O[C@]12ON1C[C@@H]2P, Ea = 266 ± 2 kJ/mol


O=C1[C@]2(Cl)C=C[C@@]1(P)C2
* PC1=CC=C(Cl)C1.[C-]#[O+], Ea = 53 ± 3 kJ/mol
* O=C1C(P)=C[C@@H]2C[C@]12Cl, Ea = 127 ± 3 kJ/mol


C/C=C(\CN)OC(C)=O
* C/C=C(/O)CNC(C)=O, Ea = 169 ± 3 kJ/mol
* C/C=C1\CNC(C)(O)O1, Ea = 170 ± 3 kJ/mol
* C=C[C-](C[NH3+])OC(C)=O, Ea = 205 ± 3 kJ/mol
* CC#CCN.CC(=O)O, Ea = 236 ± 3 kJ/mol
* C=C(O)O/C(=C/C)CN, Ea = 313 ± 3 kJ/mol
* C[C@H]1O/C(=C\N)[C@H](C)O1, Ea = 379 ± 3 kJ/mol


C=C/C(C)=N\N
* C/C=C(/C)N=N, Ea = 135 ± 2 kJ/mol
* C=C[C-](C)[NH+]=N, Ea = 283 ± 2 kJ/mol


C=C([C@H](C)OC#N)[C@H](C)[SiH2]O
* C/C=C(\CN=C=O)C(C)[SiH2]O, Ea = 94 ± 3 kJ/mol
* C/C([SiH2]O)=C1\CC(=N)OC1C, Ea = 323 ± 3 kJ/mol
* C=C1[C@H](C)OC(=N)[C@@]1(C)[SiH2]O, Ea = 332 ± 3 kJ/mol
* C[C@H](OC#N)[C@@H]1CO[SiH2][C@H]1C, Ea = 338 ± 3 kJ/mol
* C[C@H](OC#N)[C@H]1CO[SiH2][C@H]1C, Ea = 343 ± 3 kJ/mol
* C[C@@H]1OC(=N)C=C1[C@H](C)[SiH2]O, Ea = 356 ± 3 kJ/mol


S=C1CCOC(S)=N1
* S=C1CCOC(=S)N1, Ea = 103 ± 2 kJ/mol
* OCCC(=S)N=C=S, Ea = 181 ± 2 kJ/mol
* C=C.O=C(S)N=C=S, Ea = 196 ± 2 kJ/mol
* SC1=CCOC(S)=N1, Ea = 242 ± 2 kJ/mol


CC(=S)C1CCC1=O
* C/C(S)=C/CC=C=O, Ea = 146 ± 2 kJ/mol
* C=C.CC(=S)C=C=O, Ea = 190 ± 2 kJ/mol
* C=C=O.C=CC(C)=S, Ea = 225 ± 2 kJ/mol
* C/C(S)=C1/CCC1=O, Ea = 236 ± 2 kJ/mol
* C=C(S)C1CCC1=O, Ea = 265 ± 2 kJ/mol
* CC(=S)C1=C(O)CC1, Ea = 311 ± 2 kJ/mol
* CC(=S)C1CC=C1O, Ea = 347 ± 2 kJ/mol


CC1(CCl)C[SH+]1
* CC1(Cl)C[SH+]C1, Ea = 140 ± 2 kJ/mol
* CC1(S)C[Cl+]C1, Ea = 141 ± 2 kJ/mol
* CC([CH+]Cl)CS, Ea = 147 ± 2 kJ/mol
* ClCC1C[SH+]C1, Ea = 199 ± 2 kJ/mol
* CC1=[S+]C1.CCl, Ea = 266 ± 2 kJ/mol
* C=C(C)[SH+]CCl, Ea = 373 ± 9 kJ/mol


CO/C=C/BO.Oc1cnon1
* COC(CBO)n1oncc1=O, Ea = 92 ± 4 kJ/mol


CCCSC(NC)N[SiH2]C
* CCC[S-].CN/C=[NH+]/[SiH2]C, Ea = 136 ± 3 kJ/mol
* CCCS/C=N/[SiH2]C.CN, Ea = 199 ± 3 kJ/mol
* C/N=C/N[SiH2]C.CCCS, Ea = 244 ± 3 kJ/mol
* CCCS/C=N/C.C[SiH2]N, Ea = 251 ± 3 kJ/mol
* CCCS/C=N\C.C[SiH2]N, Ea = 264 ± 3 kJ/mol
* CCCSC(=N)NC.C[SiH3], Ea = 270 ± 3 kJ/mol
* C=CC.CNC(S)N[SiH2]C, Ea = 324 ± 3 kJ/mol
* C.CCCSC(N=[SiH2])NC, Ea = 357 ± 3 kJ/mol